Isomers, calculated energies in kcal/mol (gas phase, no zero-point energy; best shapes found)

| isomer | energy |
|---|---|
| C[C@H]1N[C@@H](N)O[C@H]2CN12 | 0.0 |
| C[C@@H](NC=N)N1C[C@@H]1O | 2.4 ± 0.6 |
| C/C=N/[C@@H](N)O[C@H]1CN1 | 9.1 ± 0.6 |

---

| isomer | energy |
|---|---|
| CBCC#N | 0.0 |
| NC1=CBC1 | 16.6 ± 0.3 |
| N=C1CBC1 | 29.1 ± 0.3 |
| B=CC(C)=N | 41.7 ± 0.3 |

---

| isomer | energy |
|---|---|
| C/N=C1\C(=O)O\C1=N\O | 0.0 |
| C/N=C1\C(=O)OC1N=O | 12.1 ± 0.6 |
| C=N[C@]12C(=O)O[C@H]1N2O | 27.0 ± 0.6 |

---

| isomer | energy |
|---|---|
| COC1CCN(O)C1 | 0.0 |
| C=[N+]([O-])CCCOC | 12.7 ± 0.6 |
| COCC(C)CN=O | 14.4 ± 0.6 |
| COCC1CN(O)C1 | 18.5 ± 0.6 |

---

| isomer | energy |
|---|---|
| ON1CC[C@@H]2NO[SiH2][C@@H]2C1 | 0.0 |
| O/N=C1\CCN(O)CC1[SiH3] | 24.8 ± 0.7 |
| O=N[C@H]1CCN(O)C[C@H]1[SiH3] | 43.6 ± 0.7 |
| O[N-][C@H]1CC=[N+](O)C[C@H]1[SiH3] | 86.7 ± 2.1 |

---

| isomer | energy |
|---|---|
| N#C[C@H]1C[C@H](N)[C@H]1N | 0.0 |
| N=C1[C@H]2[C@H](N)[C@@H](N)[C@@H]12 | 41.2 ± 0.6 |
| N=C[C@@H](N)[C@H]1C=C1N | 46.5 ± 0.6 |
| N=C1[NH2+][C@H]2[CH-][C@@H]1[C@@H]2N | 91.3 ± 0.6 |